Calculated barriers (electronic energies, gas phase; relative to separate molecules; machine-learned potential)

Start: CCC(C=O)NC(C)(C)O
1. CC(C)=O.CCC(N)C=O; barrier 46 ± 1 kcal/mol
2. CCC(C=O)N=C(C)C.O; barrier 58 ± 1 kcal/mol
3. CC/C(=C\O)NC(C)(C)O; barrier 74 ± 1 kcal/mol
4. C.CCC(C=O)NC(C)=O; barrier 80 ± 1 kcal/mol
5. CC/C=N\C(C)(C)O.[C-]#[O+].[H][H]; barrier 84 ± 1 kcal/mol
6. CCCNC(C)(C)OC=O; barrier 87 ± 1 kcal/mol
7. CC(C)=N.CCC(O)C=O; barrier 97 ± 2 kcal/mol
8. C.CCC(C=O)/N=C(/C)O; barrier 99 ± 1 kcal/mol

Start: B[C@@]12CC[C@@H]1C2.O=C(O)CS
1. O=CCS.OB[C@@]12CC[C@@H]1C2; barrier 19 ± 1 kcal/mol

Start: CC(OC(F)=S)N(C)O
1. CC=O.CN(O)C(F)=S; barrier 45 ± 1 kcal/mol
2. CC1OC(=S)ON1C.F; barrier 54 ± 1 kcal/mol
3. C=NC(C)OC(F)=S.O; barrier 62 ± 1 kcal/mol
4. C/N=C(\C)OC(F)=S.O; barrier 71 ± 1 kcal/mol

Start: C=C([C@@H](C)N)[C@@H](N)C#CO
1. C=C(C=C=C=O)C(C)N.N; barrier 38 ± 1 kcal/mol
2. C=C(/C(N)=C\[C]O)C(C)N; barrier 55 ± 1 kcal/mol
3. C=C([C@@H](C)N)[C@@H](N)C=C=O; barrier 63 ± 1 kcal/mol
4. C#CO.C=C(C=N)C(C)N; barrier 70 ± 1 kcal/mol